Computed reactions, easiest found (gas phase, no zero-point energy; closed-shell steps only; ±3 kJ/mol)

{
  "reactant": "CS[C@H]1N[C@H](C)[C@@]1(C)S",
  "reactions_kj_mol": [
    {
      "product": "CCNC(SC)C(C)=S",
      "barrier": 288,
      "reaction_energy": -10
    },
    {
      "product": "CS/C=N/C(C)[C-](C)[SH2+]",
      "barrier": 318,
      "reaction_energy": 238
    }
  ]
}